Partners for C=CCCC#N: lowest calculated barriers found (gas phase, no zero-point energy; relative to separate molecules; machine-learned potential, ±3 kJ/mol)

formic acid: C=CCCC(=N)OC=O, barrier 96 kJ/mol, ΔE 2 kJ/mol
phosphaethene: C=CCC=C=NPC, barrier 112 kJ/mol, ΔE -30 kJ/mol
pyrrole: N#CCC[C@@H]1C[C@@H]2C=C[C@H]1N2, barrier 120 kJ/mol, ΔE -21 kJ/mol
cyclopentadiene: C=CCCC1=N[C@@H]2C=C[C@H]1C2, barrier 121 kJ/mol, ΔE -9 kJ/mol
ammonia: N#CCCCCN, barrier 216 kJ/mol, ΔE -63 kJ/mol